Computed reactions, easiest found (gas phase, electronic energies; relative to separate molecules; from a machine-learned potential, ±2 kJ/mol)

Reactant: C=COC.NCCN
Product: COC(C)NCCN
Barrier: 209 kJ/mol
Reaction energy: -94 kJ/mol

Reactant: C=COC.NCCN
Product: CO[C@@H](C)[C@@H](N)CN
Barrier: 381 kJ/mol
Reaction energy: -102 kJ/mol